Computed reactions, easiest found (electronic energies, gas phase; products apart; machine-learned potential, ±0.5 kcal/mol)

Start: C[C@@H]([C@H](O)P)[C@H](C)C=O

| product | barrier (kcal/mol) | reaction energy (kcal/mol) | kind |
|---|---|---|---|
| C[C@@H]1[C@H](C)[C@@H](O)O[C@@H]1P | 35.5 | -9.1 |  |
| C[C@H](C=O)[C@@H](C)C=P.O | 52.9 | +8.7 | loss of water |
| CC[C@@H](C)[C@@H](P)OC=O | 80.5 | -12.4 |  |

* * *

Start: NC(N)=C(N)C=O

| product | barrier (kcal/mol) | reaction energy (kcal/mol) | kind |
|---|---|---|---|
| N=C(N)/C(N)=C\O | 9.6 | +3.7 | [1,5] hydrogen shift |
| [NH-]/C(=C\O)C(N)=[NH2+] | 41.3 | +40.1 | [1,4] hydrogen shift |
| N=C(N)C(N)=C=O.[H][H] | 63.4 | +44.0 | loss of hydrogen |
| N=C(N)C(=N)C=O.[H][H] | 85.2 | +37.0 | loss of hydrogen |